Lowest calculated barriers found (gas phase, electronic energies; relative to separate molecules; products apart, ions in contact; from a machine-learned potential)

reaction, barrier, reaction energy (kJ/mol)
C=C/C(Cl)=C\C/C=C/O -> O[C@H]1CC=C(Cl)[C@@H]2C[C@H]12 | 150 ± 3 | -60 ± 3
CC(C)C1(C)CC1=O -> C=C(O)C(C)=C(C)C | 173 ± 1 | -54 ± 1
CC(C)C1(C)CC1=O -> C=C(O)C(=C)C(C)C | 181 ± 1 | -54 ± 1
N#CC#COO.NSC1=NCS1 -> N#C/C(=C\OO)C1(SN)N=CS1 | 141 ± 4 | -195 ± 4
N#CC#COO.NSC1=NCS1 -> N#C/C=C(\OO)C1(SN)N=CS1 | 154 ± 4 | -199 ± 4
CO[C@H](O)CC[C@@H](C)N -> CC(N)CCC=O.CO | 187 ± 3 | +58 ± 3
CO[C@H](O)CC[C@@H](C)N -> CO/C=C/CC(C)N.O | 283 ± 3 | +71 ± 3
C=C(O)N(C)/N=C/O -> C=C(O)N(C)NC=O | 150 ± 2 | -46 ± 2
C=C(O)N(C)/N=C/O -> C=C1OC(O)NN1C | 165 ± 2 | -19 ± 2
C=C(O)N(C)/N=C/O -> CN1NC(O)CC1=O | 172 ± 2 | -125 ± 2
C=C(O)N(C)/N=C/O -> CC(=O)N(C)/N=C/O | 172 ± 2 | -111 ± 2
C=C(O)N(C)/N=C/O -> C/N=C(/C)O.N#CO | 173 ± 3 | -51 ± 2
C=C(O)N(C)/N=C/O -> C=C([O-])/[N+](C)=N\CO | 180 ± 2 | +109 ± 2
C=C(O)N(C)/N=C/O -> C/C(O)=[N+](C)\N=C\[O-] | 194 ± 2 | +5 ± 2
CCNCSC.[C]1C=NC=C=N1 -> C1=C[N-]C=CN=1.CC/[NH+]=C/SC | 72 ± 9 | -71 ± 9
CCNCSC.[C]1C=NC=C=N1 -> C1=C[N-]C=CN=1.C=[S+]CNCC | 82 ± 9 | -46 ± 9